Easiest reactions found, calculated (gas phase, no zero-point energy; products apart; ±0.03 eV)

# C=Cc1c(C)cnn1O
  C=Cc1c(C)c[nH][n+]1[O-]   Ea = 1.71 eV, reaction energy 0.25 eV
  C=CC1C(C)=CN=[N+]1[O-]   Ea = 3.33 eV, reaction energy 0.75 eV

# CC(S)(SN)N1CCCOC1
  CC([S-])(SN)[NH+]1CCCOC1   Ea = 1.21 eV, reaction energy 0.55 eV
  CC(=S)N1CCCOC1.NS   Ea = 1.73 eV, reaction energy 0.25 eV
  C/C(=N\COCCCS)SN   Ea = 4.27 eV, reaction energy 0.16 eV

# CN[Si@H](/C(C)=N\S)[C@@H](O)C=N
  C=C1N(S)[C@@H](N)[C@H](O)[Si@@H]1NC   Ea = 1.92 eV, reaction energy -0.27 eV
  CN[SiH](C=C=N)/C(C)=N\S.O   Ea = 3.38 eV, reaction energy 0.39 eV
  C/C=N/S.C/N=[SiH]\C(O)C=N   Ea = 3.49 eV, reaction energy 2.22 eV